Calculated reactions, lowest barriers found (electronic energies, gas phase; relative to separate molecules; ±4 kJ/mol)

Reactions of C=P.Fc1ccc(CN=C=S)cc1

| product | barrier (kJ/mol) | reaction energy (kJ/mol) | kind |
|---|---|---|---|
| F[C@@]12C=C[C@@](CN=C=S)(C=C1)CP2 | 81 | -26 | [4+2] cycloaddition |
| FC1=CC(CP)/C(=C\N=C=S)C=C1 | 130 | -4 | addition |